Computed reactant, transition state and product (gas phase, no zero-point energy; from a machine-learned potential, ±2 kJ/mol)

OCC/C=C1\OSCO[SiH2]1 → O=C(CCCO)[SiH2]OC=S

20
reactant, positions in Å
O -0.131 2.824 -1.849
C -1.418 2.247 -1.718
C -1.490 1.212 -0.606
C -0.524 0.088 -0.814
C 0.291 -0.422 0.113
O 0.195 0.090 1.421
S 1.469 -0.340 2.401
C 1.170 -2.106 2.486
O 1.351 -2.767 1.253
Si 1.435 -1.882 -0.139
H 0.116 3.203 -1.004
H -1.626 1.779 -2.680
H -2.175 3.017 -1.551
H -2.511 0.819 -0.572
H -1.305 1.686 0.361
H -0.479 -0.357 -1.802
H 1.886 -2.481 3.220
H 0.155 -2.274 2.844
H 2.817 -1.478 -0.449
H 0.920 -2.721 -1.231

20
transition state, 173 kJ/mol above the reactant
O -0.636 2.486 -1.392
C -1.781 1.823 -0.907
C -1.456 0.692 0.072
C -0.492 -0.298 -0.494
C 0.908 -0.032 -0.515
O 1.345 0.974 0.107
S 1.419 -0.100 2.437
C 0.762 -1.488 1.688
O 1.589 -2.241 0.848
Si 2.079 -1.525 -0.577
H 0.051 2.439 -0.720
H -2.307 1.428 -1.776
H -2.452 2.523 -0.400
H -2.387 0.197 0.350
H -1.018 1.128 0.976
H -0.864 -1.137 -1.073
H 0.156 -2.126 2.328
H -0.082 -1.025 0.944
H 3.481 -1.097 -0.546
H 1.829 -2.484 -1.665

20
product, -86 kJ/mol relative to the reactant
O -0.687 1.706 -2.323
C -1.820 1.672 -1.474
C -1.490 1.249 -0.052
C -0.663 -0.029 0.018
C 0.826 0.183 -0.101
O 1.327 1.274 -0.326
S 1.284 -1.100 3.036
C 1.216 -2.476 2.181
O 1.493 -2.590 0.889
Si 2.074 -1.256 0.019
H 0.048 2.065 -1.818
H -2.508 0.955 -1.925
H -2.319 2.645 -1.456
H -2.428 1.108 0.487
H -0.948 2.050 0.455
H -0.948 -0.732 -0.774
H 0.926 -3.428 2.615
H -0.826 -0.557 0.962
H 3.331 -0.774 0.594
H 2.257 -1.832 -1.320

Changing bonds at start, saddle and product (Å; atoms numbered as listed): O6-S7 1.66, 2.57, 4.12; C8-H18 1.09, 1.22, 3.05; C4-H18 4.41, 1.66, 1.09


CNN1C=CCC1=O → CN[N+]1=CCC=C1[O-] ([1,2] hydrogen shift)

16
reactant, positions in Å
C 1.211 -0.914 -1.825
N 0.069 -1.288 -0.986
N -0.242 -0.271 -0.084
C -1.386 0.535 -0.182
C -1.468 1.364 0.863
C -0.300 1.100 1.773
C 0.455 -0.021 1.073
O 1.450 -0.621 1.428
H 0.909 -0.104 -2.487
H 1.469 -1.777 -2.435
H 2.080 -0.606 -1.243
H 0.327 -2.089 -0.422
H -2.028 0.415 -1.039
H -2.235 2.099 1.028
H 0.360 1.960 1.895
H -0.590 0.767 2.770

16
transition state, 208 kJ/mol above the reactant
C 1.058 -0.965 -1.865
N 0.115 -1.364 -0.811
N -0.185 -0.254 -0.016
C -1.295 0.495 -0.141
C -1.303 1.416 0.910
C -0.040 1.184 1.687
C 0.637 0.085 1.095
O 1.656 -0.558 1.356
H 0.550 -0.300 -2.560
H 1.353 -1.864 -2.399
H 1.943 -0.472 -1.461
H 0.625 -1.971 -0.170
H -2.010 0.319 -0.923
H -1.910 2.303 0.967
H 0.272 1.750 2.545
H -1.387 0.747 1.914

16
product, 103 kJ/mol relative to the reactant
C 0.425 -1.014 -2.130
N 0.475 -1.276 -0.706
N 0.029 -0.280 0.088
C -0.926 0.564 -0.065
C -1.016 1.404 1.162
C 0.087 0.897 2.030
C 0.787 -0.114 1.437
O 1.749 -0.867 1.573
H -0.602 -1.067 -2.486
H 0.995 -1.791 -2.629
H 0.842 -0.036 -2.383
H 1.379 -1.529 -0.300
H -1.549 0.603 -0.946
H -0.911 2.459 0.888
H 0.332 1.304 2.996
H -2.016 1.294 1.597

Changing bonds at start, saddle and product (Å; atoms numbered as listed): C6-H16 1.09, 1.43, 2.18; C5-H16 2.18, 1.21, 1.10


C=C=CPC(=C)C → C#CCCC(C)=P ([3,3] sigmatropic shift)

16
reactant, positions in Å
C 2.075 -1.087 -0.819
C 0.837 -1.083 -1.242
C -0.408 -1.039 -1.636
P -1.758 -0.232 -0.696
C -0.847 0.501 0.697
C -0.939 0.011 1.938
C -0.087 1.760 0.387
H 2.460 -1.915 -0.242
H 2.743 -0.267 -1.045
H -0.674 -1.442 -2.607
H -2.234 -1.379 -0.020
H -1.490 -0.894 2.155
H -0.469 0.520 2.770
H 0.680 1.573 -0.365
H 0.397 2.148 1.281
H -0.754 2.524 -0.011

16
transition state, 111 kJ/mol above the reactant
C 1.292 -1.103 0.109
C 0.667 -1.335 -1.108
C -0.383 -1.046 -1.778
P -1.842 -0.143 -0.684
C -0.754 0.575 0.476
C 0.023 -0.299 1.258
C -0.251 1.970 0.225
H 1.576 -1.973 0.693
H 2.078 -0.354 0.074
H -0.661 -1.176 -2.809
H -2.113 -1.337 0.020
H -0.461 -1.208 1.596
H 0.687 0.137 2.002
H 0.676 1.944 -0.358
H -0.033 2.482 1.162
H -0.973 2.566 -0.328

16
product, 12 kJ/mol relative to the reactant
C 1.199 -0.793 0.173
C 0.807 -1.341 -1.122
C 0.441 -1.791 -2.178
P -2.439 0.399 -0.147
C -0.885 0.632 0.441
C -0.017 -0.433 1.048
C -0.269 2.000 0.348
H 1.807 -1.527 0.703
H 1.827 0.084 0.020
H 0.126 -2.185 -3.113
H -2.533 -0.986 0.152
H -0.597 -1.336 1.230
H 0.363 -0.076 2.009
H 0.620 1.985 -0.286
H 0.045 2.343 1.336
H -0.964 2.727 -0.066

Bond lengths, start to saddle to product (Å; atoms in order): C3-P4 1.83, 2.03, 4.15; C1-C6 4.23, 1.89, 1.54